Calculated reaction energies (electronic energies, gas phase; reactants and products apart; ±4 kJ/mol)

{
 "reactant": "CC(=O)OCOc1ccccc1.F",
 "reactions_kj_mol": [
  {
   "product": "CC(=O)F.OCOc1ccccc1",
   "reaction_energy": 22
  },
  {
   "product": "CC(=O)OCOC1(F)C=CC=CC1",
   "reaction_energy": 68,
   "type": "addition"
  },
  {
   "product": "CC(=O)OCOC1=CC(F)CC=C1",
   "reaction_energy": 83,
   "type": "addition"
  },
  {
   "product": "CC(=O)OCOC1=CCC(F)C=C1",
   "reaction_energy": 88,
   "type": "addition"
  }
 ]
}